Reactions found by calculation (electronic energies, gas phase; products apart; from a machine-learned potential, ±2 kJ/mol)

C=C(S)[C:1](C)([NH2:2])[OH:3] → C=C(S)[C:1](C)=[O:3].[NH3:2] (loss of ammonia): broken C1–N2, O3–H4; formed N2–H4; barrier 168 kJ/mol, energy change +22 kJ/mol

C=C(S)[C:1](C)([NH2:2])[OH:3] → C=C(S)[C:1](C)=[NH:2].[OH2:3] (loss of water): broken C1–O3, N2–H4; formed O3–H4; barrier 227 kJ/mol, energy change +37 kJ/mol

CC(N)(O)C(=[CH2:1])[SH:2] → CC(N)(O)C([CH3:1])=[S:2] ([1,3] hydrogen shift): broken S2–H3; formed C1–H3; barrier 238 kJ/mol, energy change -22 kJ/mol

C=[C:1](S)[C:2](C)(N)[OH:3] → C=[CH:1]S.C[C:2](N)=[O:3] (fragmentation): broken C1–C2, O3–H4; formed C1–H4; barrier 280 kJ/mol, energy change +2 kJ/mol

CC(O)([C:2](S)=[CH2:1])[NH2:3] → C[C@]1(O)[C@@:2](S)([CH3:1])[NH:3]1 (rearrangement): broken N3–H4; formed C1–H4, C2–N3; barrier 304 kJ/mol, energy change +51 kJ/mol